Lowest calculated barriers found (gas phase, electronic energies; relative to separate molecules; from a machine-learned potential, ±0.6 kcal/mol)

From N#CCCF.O=CO

| product | reaction energy (kcal/mol) | barrier (kcal/mol) | kind |
|---|---|---|---|
| N=C(CCF)OC=O | -1.8 | 21.9 | addition |
| OC(O)N=C=CCF | +26.7 | 46.1 | addition |